Calculated reactions, lowest barriers found (gas phase, no zero-point energy; products apart)

Reactions of COC1C=NC1=O

| product | reaction energy (kJ/mol) | barrier (kJ/mol) | kind |
|---|---|---|---|
| CO/C=C/N=C=O | -97 ± 2 | 89 ± 2 | ring opening |
| C#N.COC=C=O | 79 ± 2 | 185 ± 2 | retro-[2+2] cycloaddition |
| C=O.O=C1C=CN1 | 56 ± 2 | 234 ± 2 | loss of formaldehyde |
| COC1C=N1.[C-]#[O+] | 76 ± 2 | 240 ± 9 | loss of carbon monoxide |
| COC1(C=O)C=N1 | 72 ± 2 | 294 ± 2 |  |

Reactions of C=C=C1CCN(O)C1=S

| product | reaction energy (kJ/mol) | barrier (kJ/mol) | kind |
|---|---|---|---|
| C#CC1=C(S)N(O)CC1 | 73 ± 3 | 196 ± 3 | [1,5] hydrogen shift |
| ON1CCc2ccsc21 | -86 ± 3 | 215 ± 3 |  |
| C=CC1=C([S-])[N+](O)=CC1 | -9 ± 3 | 316 ± 3 | [1,4] hydrogen shift |
| C=C=C(C=S)C/C=N/O | 79 ± 3 | 378 ± 3 |  |

Reactions of [SiH3]C(/C=C/Cl)=N/CBr

| product | reaction energy (kJ/mol) | barrier (kJ/mol) | kind |
|---|---|---|---|
| C=N/C([SiH3])=C\C(Cl)Br | 1 ± 2 | 116 ± 2 | [1,5] shift of a group |
| Br.C=NC([SiH3])=C=CCl | 132 ± 3 | 186 ± 2 | loss of hydrogen bromide |
| [SiH3]C(=C/CCl)/N=C\Br | -31 ± 2 | 241 ± 2 | [1,5] hydrogen shift |